Loss of hydrogen, calculated (gas phase, electronic energies; products apart; closed-shell steps only; from a machine-learned potential, ±0.5 kcal/mol)

(reaction energy, barrier; kcal/mol)
- CCC1[SH+][BH-]1C → CCC1SB1C.[H][H]: 12.6, 26.5
- [BH3-][NH+](C(C)=O)S(C)=O → BN(C(C)=O)S(C)=O.[H][H]: -8.0, 27.7
- C=C(C)[C@@H](O)[C@@H](C)O[SiH3] → C=C(C)[C@H]1O[SiH2]O[C@@H]1C.[H][H]: -12.6, 38.8
- BO[C@@H](OC)[C@@H](C)ON → C[C@@H](ON)[C@H]1OBCO1.[H][H]: 9.4, 48.4
- CC/C(N)=C(/S)CC → CCC(=N)C(=S)CC.[H][H]: 30.1, 62.0
- C/C(CO)=N/P → CC1=NPOC1.[H][H]: -1.1, 63.8
- CN(N)C[SiH3] → CN1C[SiH2]N1.[H][H]: 18.9, 68.2
- CN(N)C[SiH3] → NN1C[SiH2]C1.[H][H]: 30.6, 88.9
- CC(=O)N(C)CCO → CC(=O)N(C)CC=O.[H][H]: 26.6, 93.4
- C/C(CO)=N/P → C/C(C=O)=N/P.[H][H]: 25.8, 93.9
- CSCCC=N → CSCCC#N.[H][H]: 15.4, 100.1
- CN(C)C(=O)CN → CN(C)C(=O)C=N.[H][H]: 32.7, 109.5